Loss of propene, calculated (gas phase, no zero-point energy; products apart; closed-shell steps only; from a machine-learned potential)

barrier, reaction energy in kcal/mol
C=C=C(OC)OCCC | C=CC.C=CC(=O)OC | 36.8 ± 0.4 | -29.5 ± 0.4
CC#CC(NC)C(C)C | C=CC.CC=C=CNC | 61.8 ± 0.7 | 25.5 ± 0.7
CSS/N=C(\C)C(C)C(C)C | C/C=C(\C)NSSC.C=CC | 60.7 ± 0.8 | 28.8 ± 0.8
C#CSCOCC=C | C#CSC=O.C=CC | 43.5 ± 0.6 | -0.8 ± 0.6
C=N[C@@H](C)[C@](C)(S)C(C)C | C=CC.C=N[C@@H](C)[C@H](C)S | 106.8 ± 0.7 | 22.6 ± 0.7
CC(C)OC#CCCl | C=CC.OC#CCCl | 57.6 ± 0.6 | 21.2 ± 0.6
CC(C)OC(=N)/C=N/N | C=CC.N/N=C/C(N)=O | 47.4 ± 0.6 | 5.4 ± 0.6
CCCN(C)C(C)=C=O | C/N=C(/C)C=O.C=CC | 54.4 ± 0.7 | 10.3 ± 0.6
CC(C)OC#CCCl | C=CC.O=C=CCCl | 32.4 ± 0.6 | -10.5 ± 0.6